Loss of hydrogen chloride: 6 computed examples (gas phase, electronic energies; products apart; closed-shell steps only; ±0.6 kcal/mol)

(barrier, reaction energy; kcal/mol)
O/C=C(\CCS)C(O)Cl → Cl.O=C/C(=C/O)CCS: 18.6, 6.8
N=C=C(O[C@H](O)Cl)[C@H](N)O → Cl.N=C=C(OC=O)C(N)O: 19.9, -3.0
O=C(Cl)[C@H]1O[C@@H]1[SiH3] → Cl.O=C=C1OC1[SiH3]: 55.7, 49.5
O=C[C@H]1C(=S)OC[C@@H]1Cl → Cl.O=CC1=CCOC1=S: 56.6, 11.1
CC(C)C(Cl)/C(Cl)=C\CF → CC(C)=C/C(Cl)=C\CF.Cl: 58.5, 13.6
CC(C)C[Si](C)(C)Cl → C=[Si](C)CC(C)C.Cl: 79.2, 80.1